Isomers by computed energy, kcal/mol (gas phase, no zero-point energy; best shapes found; machine-learned potential, ±0.6 kcal/mol)

| isomer | energy |
|---|---|
| C/C=N/C=C\ONC=O | 0.0 |
| C=CN/C=C\ONC=O | 2.7 |
| C/C=N\C=C/ONC=O | 3.2 |
| C=C/N=C/CONC=O | 4.6 |
| C=CN1C=CONC1O | 4.7 |

---

| isomer | energy |
|---|---|
| C/C=C/C(C)=C(\C)F | 0.0 |
| C=C(F)/C(C)=C/CC | 3.6 |
| CCC1CC(F)=C1C | 11.0 |

---

| isomer | energy |
|---|---|
| NC[C@H]1C=CC[C@@H]1F | 0.0 |
| NC/C=C\C=C\CF | 18.8 |
| NC/C=C\C=C/CF | 20.6 |
| NC[C@@H]1[C@H]2[C@@H](CF)[C@@H]12 | 45.1 |

---

| isomer | energy |
|---|---|
| Nc1ccccc1 | 0.0 |
| C1=CCC=NC=C1 | 33.2 |
| N=C1C=C[C@H]2C[C@@H]12 | 40.1 |
| C1=CCC2NC2=C1 | 77.6 |
| C1=CC2=C(CC1)N2 | 101.0 |

---

| isomer | energy |
|---|---|
| CC(C)/C(N)=N/C=O | 0.0 |
| CC(C)C(=N)/N=C\O | 7.4 |
| CC(C)=C(N)NC=O | 9.0 |

---

| isomer | energy |
|---|---|
| C[C@@](C=O)(N=O)[C@H](F)C=O | 0.0 |
| CO/C=C(/N=O)C(F)C=O | 11.0 |
| CO[C@H]1ON=C1[C@H](F)C=O | 14.7 |

---

| isomer | energy |
|---|---|
| [SiH2]=C[C@H]1C[C@H]1c1ccco1 | 0.0 |
| [SiH3][C@@H]1[C@H]2[C@@H](c3ccco3)[C@@H]12 | 0.3 |
| [SiH3]C1=CC1/C=C1\CC=CO1 | 17.1 |
| [SiH3][C@H]1[C@@H]2/C(=C3/C=CCO3)[C@H]12 | 24.8 |
| C=C=CC(=O)[C@@H]1[C@@H]2[C@@H]([SiH3])[C@H]12 | 29.9 |
| O/C=C\C=C=C1[C@H]2[C@H]([SiH3])[C@@H]12 | 42.5 |

---

| isomer | energy |
|---|---|
| C[C@H]1O[SiH2][Si@](C)(N)O1 | 0.0 |
| CC(=O)O[Si](C)(N)[SiH3] | 12.0 |
| C=C(O)O[Si](C)(N)[SiH3] | 38.4 |

---

| isomer | energy |
|---|---|
| NC(Cl)(C=O)/C(O)=C/Cl | 0.0 |
| N/C(Cl)=C(/O)C(Cl)C=O | 1.3 |
| N[C@]1(Cl)C(=O)[C@@H](Cl)[C@H]1O | 3.2 |

---

| isomer | energy |
|---|---|
| [BH2-]=C[S+]1C(C(=C)C)C[SiH]1OC | 0.0 |
| BCS[C@]1(C(=C)C)C[Si@H]1OC | 2.3 |
| [BH2-]=C[S+]1C(C)(C)C12C[SiH]2OC | 29.5 |